Calculated barriers for different R in [R][SiH2]Cl with silane (electronic energies, gas phase; reactants and products apart; lowest routes found; ±1.8 kJ/mol)

R = difluoromethyl: FC(F)[SiH2]Cl.[SiH4] → FC(F)[SiH3].[SiH3]Cl

| R | barrier (kJ/mol) | reaction energy (kJ/mol) |
|---|---|---|
| nitro | 152 | 3 |
| dihydroxyboryl | 168 | 6 |
| cyano | 181 | -4 |
| difluoromethyl | 183 | 3 |
| vinyl | 186 | 9 |
| cyanomethyl | 190 | 4 |
| ethynyl | 197 | 3 |
| 2-furyl | 197 | 6 |
| 4-pyridyl | 198 | 7 |
| allyl | 200 | 11 |
| aminomethyl | 207 | 12 |